Isomers by computed energy, kcal/mol (gas phase, no zero-point energy; best shapes found; ±0.6 kcal/mol)

| isomer | energy |
|---|---|
| CC(C)C(C)(Cl)CBr | 0.0 |
| CC(C)C(C)(Br)CCl | 0.6 |
| CC(C)CC(Cl)CBr | 1.7 |
| CC(C)CC(C)(Cl)Br | 3.0 |

---

| isomer | energy |
|---|---|
| C=N/N=C(\C)C=C=S | 0.0 |
| C=C1NNCC1=C=S | 4.1 |
| C=NNC(C)=C=C=S | 8.6 |
| C=[NH+]/N=C(/C)C#C[S-] | 18.0 |